Easiest reactions found, calculated (gas phase, electronic energies; reactants and products apart; closed-shell steps only; from a machine-learned potential)

reactant: CC(S)/C=N/O.N=C1CC1(N)O
product: C[C@H](S)[C@@H](N=O)[C@]1(N)C[C@]1(N)O
barrier: 123 ± 4 kJ/mol
reaction energy: -90 ± 4 kJ/mol

reactant: CC(S)/C=N/O.N=C1CC1(N)O
product: C[C@H](S)/C=N/O[C@]1(N)C[C@]1(N)O
barrier: 159 ± 4 kJ/mol
reaction energy: -119 ± 4 kJ/mol

reactant: CC(S)/C=N/O.N=C1CC1(N)O
product: C[C@H](/C=N/O)SN[C@@H]1C[C@@]1(N)O
barrier: 287 ± 4 kJ/mol
reaction energy: -103 ± 4 kJ/mol

reactant: C[C@H]1C=CO[C@@]1(S)N=O
product: C[C@H]1C=CO[C@@]1([S-])[NH+]=O
barrier: 98 ± 3 kJ/mol
reaction energy: 55 ± 3 kJ/mol

reactant: C[C@H]1C=CO[C@@]1(S)N=O
product: C[C@H]1C=CO[C@]12SN2O
barrier: 150 ± 9 kJ/mol
reaction energy: 11 ± 3 kJ/mol

reactant: C[C@H]1C=CO[C@@]1(S)N=O
product: CC(CC=O)C(=S)N=O
barrier: 158 ± 3 kJ/mol
reaction energy: 5 ± 3 kJ/mol

reactant: C[C@H]1C=CO[C@@]1(S)N=O
product: CC(/C=C\O)C(=S)N=O
barrier: 167 ± 3 kJ/mol
reaction energy: 31 ± 9 kJ/mol

reactant: C[C@H]1C=CO[C@@]1(S)N=O
product: C[C@@H]1C(S)=NO[C@H]1C=O
barrier: 173 ± 9 kJ/mol
reaction energy: -110 ± 3 kJ/mol

reactant: CSCC(C)/C=C(\C)N
product: CSCC(C)CC(C)=N
barrier: 270 ± 3 kJ/mol
reaction energy: -14 ± 3 kJ/mol

reactant: CSCC(C)/C=C(\C)N
product: C=C(N)/C=C/C.CSC
barrier: 300 ± 3 kJ/mol
reaction energy: 84 ± 3 kJ/mol

reactant: CSCC(C)/C=C(\C)N
product: [CH2-]/C([NH3+])=C\C(C)CSC
barrier: 330 ± 3 kJ/mol
reaction energy: 261 ± 3 kJ/mol

reactant: C=CCO/C(C)=C/C
product: C=CCC(C)C(C)=O
barrier: 120 ± 1 kJ/mol
reaction energy: -90 ± 1 kJ/mol

reactant: C=CCO/C(C)=C/C
product: C=C1OC[C@H](C)[C@@H]1C
barrier: 199 ± 2 kJ/mol
reaction energy: -87 ± 1 kJ/mol

reactant: C=CCO/C(C)=C/C
product: C/C=C1\CC(C)CO1
barrier: 372 ± 2 kJ/mol
reaction energy: -85 ± 1 kJ/mol